Lowest calculated barriers found (electronic energies, gas phase; relative to the pair in contact; products in contact; machine-learned potential, ±2 kJ/mol)

# SCc1cccs1.[Br-]

| product | barrier (kJ/mol) | reaction energy (kJ/mol) |
|---|---|---|
| BrCc1cccs1.[SH-] | 143 | 129 |
| Br.[S-]/C=C\C#CCS | 300 | 276 |